Lowest calculated barriers found (electronic energies, gas phase; products apart; ±2 kJ/mol)

# C=NC(C)(C)N(C)C
→ C=NC.CN=C(C)C: ΔE 45 kJ/mol, barrier 166 kJ/mol
→ C=NC(=C)C.CNC: ΔE 75 kJ/mol, barrier 275 kJ/mol
→ C.[CH]/N=C(\C)N(C)C: ΔE 178 kJ/mol, barrier 306 kJ/mol
→ CC/N=C(\C)N(C)C: ΔE -54 kJ/mol, barrier 358 kJ/mol
→ CN1CCNC1(C)C: ΔE -75 kJ/mol, barrier 395 kJ/mol